Calculated barriers (gas phase, electronic energies; relative to separate molecules; closed-shell steps only)

product, barrier (kcal/mol)

# C/C=C/CC1(Br)BN1
Br.C/C=C/CC1=NB1	29.1 ± 0.6
C/C=C1\BNC(Br)C1	60.8 ± 0.6
B/N=C(\Br)C/C=C/C	90.4 ± 2.1

# O=C(O)C(O)F.O=C1NCN1O
OC(F)C(O)(O)OC1=NCN1O	29.6 ± 0.8
O/C(F)=C(/O)OC1(O)NCN1O	60.4 ± 0.8

# BrC#CNSC1=CC1
N=C=C(Br)C1CC1=S	15.7 ± 0.6

# COC1=C(O)CC1
C=C(O)C(=C)OC	35.5 ± 0.3
COC1CCC1=O	62.9 ± 0.3
CCC(=C=O)OC	78.9 ± 0.4

# CPC(N)F.S=C=C1OCO1
CP(C(N)F)C1(C=S)OCO1	9.2 ± 2.1
NC(F)PCC1(C=S)OCO1	34.3 ± 2.1

# Oc1nc(O)c(F)o1
O=c1[nH]c(O)c(F)o1	50.1 ± 0.6
O=C=N/C(O)=C(\O)F	56.6 ± 0.6
[O-]c1[nH+]c(O)oc1F	57.1 ± 0.6

# SSC1(S)CCO1
OCCC(=S)SS	33.6 ± 0.5
S=C1CCO1.SS	42.4 ± 0.5
C=C.O=C(S)SS	57.9 ± 0.5
S=C(S)CCOS	62.4 ± 0.5
CCOC(=S)SS	73.3 ± 0.5

# C=CC(C)BCC
C/C=C\CBCC	7.3 ± 0.5
CCB1[C@H](C)[C@H]1C	25.4 ± 0.5
BCC.C=CC=C	27.7 ± 0.5

# CSN(C)CN.NCCCNBr
CN(CN)SCBr.NCCCN	67.3 ± 2.2
CNSC.NCC(N)CCNBr	95.4 ± 2.2